Cc1ccc[nH]1 with 12 partners: lowest calculated barriers found (gas phase, electronic energies; relative to separate molecules)

| partner | products | barrier (eV) | reaction energy (eV) |
|---|---|---|---|
| dimethylborane | CB(C)[C@H]1C=CN[C@@H]1C | 0.64 ± 0.03 | -0.35 ± 0.03 |
| formonitrile oxide | Cc1ccc(/C=N\O)[nH]1 | 0.71 ± 0.03 | -1.84 ± 0.03 |
| hydroxyborane | CC1(BO)CC=CN1 | 1.23 ± 0.03 | -0.22 ± 0.02 |
| cyclopentadiene | CC1=C[C@H]2[C@@H](N1)[C@@H]1C=C[C@H]2C1 | 1.23 ± 0.03 | -0.35 ± 0.03 |
| phosphaethene | CPC1C=CN=C1C | 1.27 ± 0.03 | -0.76 ± 0.02 |
| acetic acid | CC(=O)OC1CC=C(C)N1 | 1.40 ± 0.03 | 0.13 ± 0.03 |
| 1-methoxybutadiene | CO[C@H]1C=CC[C@@H]2NC(C)=C[C@@H]21 | 1.42 ± 0.04 | -0.62 ± 0.04 |
| phenol | C[C@]1([C@H]2C=CC=CC2=O)CC=CN1 | 1.55 ± 0.04 | 0.75 ± 0.04 |
| methanethiol | CSC1(C)C=CCN1 | 1.58 ± 0.03 | 0.13 ± 0.02 |
| silane | C[C@H]1C=C[C@H]([SiH3])N1 | 1.73 ± 0.02 | 0.08 ± 0.02 |
| imidazole | CC1=C[C@H]2[C@@H](N1)[C@H]1C=N[C@@H]2N1 | 1.87 ± 0.03 | 0.80 ± 0.03 |
| 2-methoxybutadiene | CO/C(C)=C/CCc1ccc[nH]1 | 1.90 ± 0.09 | -0.94 ± 0.04 |